Lowest calculated barriers found (gas phase, no zero-point energy; reactants and products apart; ±0.6 kcal/mol)

C=C[C@H]1C[C@@H]1S.O=C(O)C(=O)Cl

| product | barrier (kcal/mol) | reaction energy (kcal/mol) | kind |
|---|---|---|---|
| O=C(O)[C@@](O)(Cl)C/C=C1/C[C@@H]1S | 35.1 | -8.1 | addition |
| C=C[C@H]1C[C@@H]1S[C@](O)(Cl)C(=O)O | 37.1 | -10.3 | addition |

---

CCO/C(C)=C(\C)Cl

| product | barrier (kcal/mol) | reaction energy (kcal/mol) | kind |
|---|---|---|---|
| C=C.CC(=O)C(C)Cl | 44.8 | 6.1 | loss of ethylene |
| C/C(O)=C(/C)Cl.C=C | 67.4 | 16.5 | loss of ethylene |
| CCC(C)(Cl)C(C)=O | 72.2 | -22.5 | [1,3] shift of a group |
| C=C=C(C)OCC.Cl | 73.6 | 30.3 | loss of hydrogen chloride |
| C=C=C(C)Cl.CCO | 80.4 | 32.9 | loss of ethanol |

---

C[C@H](CS)[C@@](C)(N)O

| product | barrier (kcal/mol) | reaction energy (kcal/mol) | kind |
|---|---|---|---|
| CC(=O)C(C)CS.N | 41.6 | 6.2 | loss of ammonia |
| CC(=N)C(C)CS.O | 52.7 | 11.5 | loss of water |
| C=C(N)C(C)CS.O | 54.6 | 15.7 | loss of water |
| C/C(N)=C(\C)CS.O | 61.2 | 14.0 | loss of water |
| C=C(O)C(C)CS.N | 74.0 | 17.8 | loss of ammonia |
| CC(N)=O.CCCS | 78.8 | -1.4 |  |
| C=S.CCC(C)(N)O | 83.2 | 27.6 |  |